Loss of ethanol, calculated barrier and reaction energy (gas phase, electronic energies; products apart; closed-shell steps only; ±0.6 kcal/mol)

(barrier, reaction energy; kcal/mol)
C[C@H]1C=C[C@](F)(CCO)[C@H]1C | CC1=CC=C(F)C1C.CCO | 79.0 | 23.3
C=C(OCC)C(C)=N | C#CC(C)=N.CCO | 80.2 | 34.6
C=N[C@]1(C)C[C@]1(N)OCC | C=NC1(C)CC1=N.CCO | 67.4 | 27.4
C=C(N)OCC | C=C=N.CCO | 61.0 | 27.6